Loss of acetaldehyde, calculated reaction energy and barrier (gas phase, no zero-point energy; products apart; closed-shell steps only; ±0.6 kcal/mol)

reaction energy, barrier in kcal/mol
C[C@H](O)OC1=C([C@](C)(O)S)C1 | CC(O)(S)C1=C(O)C1.CC=O | 16.1 | 51.7
C[C@H](O)N(C)[C@@H](N)O | CC=O.CNC(N)O | 11.2 | 36.2
CCOC(=N)OCCl | CC=O.N=COCCl | 16.7 | 96.3
CCONC#N | CC=O.N=C=N | -31.3 | 32.4
CC(O)NNP | CC=O.NNP | 15.6 | 45.8
CCCC(C)(CN)SC=O | CC=O.CCCC(=S)CN | 22.8 | 86.2
C[C@H](Br)O[C@](C)(CF)N(C)C | CC=O.CN(C)C(C)(Br)CF | 3.0 | 19.1
C[C@H](N)[C@](C)(N)[C@H](C)O | CC=O.C[C@H](N)[C@H](C)N | 13.8 | 91.4
C=CO[C@H](C)[C@@H](O)SC | C=CC(O)SC.CC=O | 7.9 | 50.7
CC(Cl)OCBr | CC=O.ClCBr | 14.6 | 76.8
C[C@H](O)[Si@]1(S)O[C@@H]1CN | CC=O.NCC1[OH+][Si-]1S | 43.4 | 49.6
C=CO[C@H](C)[C@@H](O)SC | C/C=C(\O)SC.CC=O | 3.3 | 51.8